Computed reactions and barriers (gas phase, electronic energies; reactants and products apart; closed-shell steps only)

reactant: CN[C:3]#CC#[CH:2].P[C@]12CC[C@H:1]1O2
product: CN[C:3](=C=C=[CH2:2])[C@@:1]12CC[C@]1(P)O2
bonds: broken C1-H4; formed C1-C3, H4-C2
barrier: 2.90 ± 0.09 eV
reaction energy: -1.79 ± 0.04 eV

reactant: C#C[C:3]#[C:4]NC.P[C@]12C[CH2:1][C@H:2]1O2
product: C#C[C:3]1=[C:4](NC)[C@H:2]2O[C@@]2(P)C[CH2:1]1
bonds: broken C1-C2; formed C1-C3, C2-C4
barrier: 3.30 ± 0.09 eV
reaction energy: -3.09 ± 0.04 eV

---

reactant: CC(N)(CCl)C(=[CH2:1])[OH:2]
product: CC(N)(CCl)C([CH3:1])=[O:2]
bonds: broken O2-H3; formed C1-H3
barrier: 2.63 ± 0.03 eV
reaction energy: -0.39 ± 0.02 eV

reactant: C=C(O)[C:1](C)([NH2:2])[CH2:3]Cl
product: C=C(O)[C:1](C)=[NH:2].Cl[CH3:3]
bonds: broken C1-C3, N2-H4; formed C3-H4
barrier: 3.24 ± 0.09 eV
reaction energy: 0.63 ± 0.02 eV

reactant: CC(CCl)([C:2](O)=[CH2:1])[NH2:3]
product: C[C@@]1(CCl)[C@@:2](O)([CH3:1])[NH:3]1
bonds: broken N3-H4; formed C1-H4, C2-N3
barrier: 3.26 ± 0.02 eV
reaction energy: 0.52 ± 0.02 eV

reactant: CC(CCl)([C:2](O)=[CH2:1])[NH2:3]
product: C[C@@]1(CCl)[C@:2](O)([CH3:1])[NH:3]1
bonds: broken N3-H4; formed C1-H4, C2-N3
barrier: 3.32 ± 0.02 eV
reaction energy: 0.57 ± 0.02 eV

reactant: CC(N)(CCl)[C:2](=[CH2:1])[OH:3]
product: CC(N)(CCl)[C:2]#[CH:1].[OH2:3]
bonds: broken C1-H4, C2-O3; formed O3-H4
barrier: 3.95 ± 0.02 eV
reaction energy: 1.46 ± 0.02 eV

reactant: C=[C:1]([OH:2])[C:3](C)(N)CCl
product: C=[C:1]=[O:2].C[CH:3](N)CCl
bonds: broken C1-C3, O2-H4; formed C3-H4
barrier: 4.17 ± 0.02 eV
reaction energy: 0.89 ± 0.02 eV